Lowest calculated barriers found (electronic energies, gas phase; relative to separate molecules; products apart, ions in contact; closed-shell steps only; from a machine-learned potential)

Reactions of C#N.COC(=O)CC(=O)OC(C)=O
→ COC(=O)CC(=O)O/C=N\C(C)=O: Ea = 37.2 ± 0.9 kcal/mol   ΔE -6.8 ± 0.9 kcal/mol
→ COC(=O)/C=C(/OC=N)OC(C)=O: Ea = 40.5 ± 0.9 kcal/mol   ΔE 7.9 ± 0.9 kcal/mol  (addition)
→ C/N=C\OC(=O)CC(=O)OC(C)=O: Ea = 79.4 ± 0.9 kcal/mol   ΔE -7.5 ± 0.9 kcal/mol
→ COC(=O)CC(=O)OC(=O)CC=N: Ea = 85.3 ± 1.0 kcal/mol   ΔE -6.5 ± 0.9 kcal/mol  (addition)


Reactions of CCNC(N=N)NN
→ CCNC([N-]N)[NH+]=N: Ea = 26.2 ± 0.6 kcal/mol   ΔE 25.7 ± 0.6 kcal/mol  ([1,5] hydrogen shift)
→ CCNC(=N)N=N.N: Ea = 60.5 ± 0.6 kcal/mol   ΔE -24.2 ± 0.6 kcal/mol  (loss of ammonia)
→ CCN/C(=N/N)NN: Ea = 68.3 ± 0.6 kcal/mol   ΔE -15.0 ± 0.6 kcal/mol  ([1,3] hydrogen shift)


Reactions of C=C1NC1CF.COC1C=N1
→ CO[C@H]1N[C@H]1CC1=N[C@H]1CF: Ea = 22.7 ± 0.8 kcal/mol   ΔE -38.2 ± 0.8 kcal/mol  (addition)
→ COC1=CN1C[C@H]1N[C@H]1CF: Ea = 50.0 ± 0.8 kcal/mol   ΔE 8.3 ± 0.8 kcal/mol  (addition)


Reactions of C=C(C)OCS.N#CC1ONS1
→ CC(C)(N=C=C1ONS1)OCS: Ea = 45.5 ± 0.9 kcal/mol   ΔE 7.6 ± 0.8 kcal/mol  (addition)


Reactions of CNN(CN=O)[SiH](C)C
→ C/[NH+]=N/[SiH](C)C.C=N[O-]: Ea = 47.2 ± 2.1 kcal/mol   ΔE 31.0 ± 0.6 kcal/mol  (dissociation)
→ CN.C[SiH](C)/N=C\N=O: Ea = 48.6 ± 0.6 kcal/mol   ΔE -1.8 ± 2.1 kcal/mol  (loss of methylamine)
→ CNN(/C=N/O)[SiH](C)C: Ea = 58.0 ± 0.7 kcal/mol   ΔE -22.6 ± 0.6 kcal/mol  ([1,3] hydrogen shift)
→ CN[Si](C)(C)NCN=O: Ea = 63.4 ± 0.6 kcal/mol   ΔE -49.6 ± 0.6 kcal/mol
→ CN[SiH](C)N(C)CN=O: Ea = 67.7 ± 0.6 kcal/mol   ΔE -31.1 ± 0.6 kcal/mol
→ C=N.C[SiH](C)NCN=O: Ea = 77.3 ± 0.7 kcal/mol   ΔE -3.4 ± 0.6 kcal/mol


Reactions of BC.CC(=O)OC(=O)Cc1ccncc1
→ CBOC(=O)Cc1ccncc1.CC=O: Ea = 10.0 ± 1.1 kcal/mol   ΔE -33.7 ± 1.1 kcal/mol